[3+2] cycloaddition, calculated (gas phase, no zero-point energy; relative to the pair in contact; ±0.8 kcal/mol)

(reaction energy; kcal/mol)
N=C=NCC(=O)O.[N-]=[N+]=[N-]>>N=C=NCC1(O)N=N[N-]O1  +38
CC#CCN=C=N.[N-]=[N+]=[N-]>>Cc1[n-]nnc1CN=C=N  -52
CS(=O)C1=CC(=O)NC1=O.[N-]=[N+]=[N-]>>CS(=O)C1=CC(=O)NC12N=N[N-]O2  +26
O=C1C=CC(=O)N1.[N-]=[N+]=[N-]>>O=C1NC(=O)[C@@H]2N=N[N-][C@H]12  -4
O=C1C=C(c2ccncc2)C(=O)N1.[N-]=[N+]=[N-]>>O=C1C=C([C@@]23C=CN=C[C@@H]2[N-]N=N3)C(=O)N1  +28